Substituent effects on [R]C1=CC1 with vinyl alcohol (addition), calculated (gas phase, electronic energies; relative to separate molecules; lowest routes found; from a machine-learned potential, ±2 kJ/mol)

R = phenoxy: C1=C(Oc2ccccc2)C1.C=CO → O=CC[C@@H]1C[C@H]1Oc1ccccc1

barrier relative to R = H, reaction energy (kJ/mol)
- acetyl  -13  -257
- carbamoyl  -8  -257
- silyl  -1  -224
- H  0  -247
- fluoromethyl  +4  -246
- 2-thienyl  +6  -224
- hydroxymethyl  +9  -240
- chloro  +9  -246
- phenoxy  +15  -246
- dimethylphosphino  +17  -234
- fluoro  +22  -255
- hydroxy  +27  -229
(R = H: 68 kJ/mol)